Calculated barriers (gas phase, electronic energies; machine-learned potential, ±0.8 kcal/mol)

CCN=[C:1]=N/C=[CH:2]\N(C)N → CC/N=[C:1]1\N=C[CH:2]1N(C)N (ring closure (ring of 4)): formed C1–C2; Ea = 54.5 kcal/mol

CN(N)/C=C\[N:4]=C=[N:3][CH2:2][CH3:1] → CN(N)/C=C\[NH:4]C#[N:3].[CH2:1]=[CH2:2] (loss of ethylene): broken C1–H5, C2–N3; formed N4–H5; Ea = 55.0 kcal/mol

CCN=C=N/C=[CH:1]\N(C)[NH2:2] → CCN=C=N/C=[C-:1]\N(C)[NH3+:2] ([1,3] hydrogen shift): broken C1–H3; formed N2–H3; Ea = 68.1 kcal/mol

C[C@@H](C([NH2:1])=[O:2])[C@@H]1[C@@H](Br)C[C@H]1C → C[C@@H](C(=[NH:1])[OH:2])[C@@H]1[C@@H](Br)C[C@H]1C ([1,3] hydrogen shift): broken N1–H3; formed O2–H3; Ea = 46.5 kcal/mol

C[C@@H]1C[C@H](Br)[C@H]1[C@@H:1](C)[C:2](=O)[NH2:3] → C[C@@H]1C[C@H](Br)[C@H]1[CH2:1]C.O=[C:2]=[NH:3] (loss of isocyanic acid): broken C1–C2, N3–H4; formed C1–H4; Ea = 86.6 kcal/mol

C[C@@H](C(N)=O)[C@@H:3]1[C@@H](Br)C[C@H:2]1[CH3:1] → C[C@@H](C(N)=O)[CH2:3][C@@H](Br)C[CH:2]=[CH2:1] (rearrangement): broken C1–H4, C2–C3; formed C3–H4; Ea = 94.3 kcal/mol

C[C@@H](C(N)=O)[C@@H]1[C@@H](Br)[CH2:3][C@H:2]1[CH3:1] → C[C@@H](C(N)=O)[C@H]([C@@H](Br)[CH3:3])[CH:2]=[CH2:1] (rearrangement): broken C1–H4, C2–C3; formed C3–H4; Ea = 97.4 kcal/mol